[1,3] hydrogen shift: 6 computed examples (gas phase, electronic energies; closed-shell steps only; from a machine-learned potential, ±0.7 kcal/mol)

reaction energy, barrier in kcal/mol
- COC(=O)CC(=O)C[SiH3] → COC(=O)/C=C(/O)C[SiH3]: +5, 58
- [N-]=[N+]=NCC(=O)CC=O → [N-]=[N+]=NCC(=O)/C=C/O: +3, 61
- COCCC(=O)CS(C)(=O)=O → C=S(=O)(O)CC(=O)CCOC: +48, 66
- C[Si](C)(C)CC(=O)Cc1ccc(Cl)cc1 → C[Si](C)(C)C/C(O)=C\c1ccc(Cl)cc1: +11, 67
- CC(=O)CNC(C)=O → C=C(O)NCC(C)=O: +27, 70
- CC(=O)CCC(=O)CB(O)O → C/C(O)=C/CC(=O)CB(O)O: +8, 78